Computed reactions and their energies (electronic energies, gas phase; reactants and products apart; closed-shell steps only; from a machine-learned potential)

reaction, reaction energy (kJ/mol)
CC/C(=C/S)C(C)=S>>CC/C(C=S)=C(\C)S  -3 ± 2
CC/C(=C/S)C(C)=S>>C.CCC(=C=S)C=S  78 ± 2
BO.CSC(=O)CC1CCC1>>CSC(CC1CCC1)OBO  -171 ± 3
BO.CSC(=O)CC1CCC1>>BOC(O)(CC1CCC1)SC  20 ± 3
C=CN(C)C.CSC(=O)CCO>>CS/C(=C/CO)OC(C)N(C)C  14 ± 4
C=C1OCCCC1N>>C=CCC(N)C(C)=O  -8 ± 2
C=C1OCCCC1N>>C[C@]12N[C@H]1CCCO2  34 ± 2
C=C1OCCCC1N>>C=C1C=CCCO1.N  43 ± 2
C=C1OCCCC1N>>NC1CCCCC1=O  -94 ± 2
C=C1OCCCC1N>>CC1=[O+][CH-]CCC1N  189 ± 2
C=C1OCCCC1N>>C#CC(N)CCCO  123 ± 2
C=C1OCCCC1N>>C=C=C(N)CCCO  100 ± 2
CN1NSC1=O.CP/N=C(/C)N>>C=C(N)N(PC)C1(O)SNN1C  93 ± 4
CN1NSC1=O.CP/N=C(/C)N>>CP/N=C(/C)NC1(O)SNN1C  54 ± 4
C[C@H]1[C@H](N(C)S)N1C>>C=NC(C)/C=N/C.S  -37 ± 2
C[C@H]1[C@H](N(C)S)N1C>>CC/C(=N/C)N(C)S  -73 ± 2
C[C@H]1[C@H](N(C)S)N1C>>C=NC(CC)N(C)S  -64 ± 2
C[C@H]1[C@H](N(C)S)N1C>>C[C-]1C([NH+](C)S)N1C  315 ± 2
CC(=O)O.CSC(=O)Cc1ccc(Cl)cc1>>CSC(O)(Cc1ccc(Cl)cc1)OC(C)=O  7 ± 5
CC(=O)O.CSC(=O)Cc1ccc(Cl)cc1>>CSC(=O)CC1=CC=C(Cl)C(OC(C)=O)C1  68 ± 5
CC(=O)O.CSC(=O)Cc1ccc(Cl)cc1>>CSC(=O)C[C@H]1C=CC(Cl)=C[C@@H]1OC(C)=O  78 ± 5
CN(C)C.CSC(=O)CCCO>>CSC(O)CCCO.[CH]N(C)C  219 ± 4